Calculated reactions, lowest barriers found (gas phase, electronic energies; products apart)

{"reactant": "CC1(S)CNC=C1N", "reactions_kj_mol": [{"product": "C[C@]12CNC[C@@]1(N)S2", "barrier": 173, "reaction_energy": -22, "error": 2}, {"product": "CC1=C(N)C=NC1.S", "barrier": 175, "reaction_energy": 35, "error": 3, "type": "loss of hydrogen sulfide"}, {"product": "C[C@]12S[C@H]1NC=C2N.[H][H]", "barrier": 250, "reaction_energy": 116, "error": 2, "type": "loss of hydrogen"}, {"product": "C[C@]1(S)CN[C][C@H]1N", "barrier": 265, "reaction_energy": 127, "error": 2, "type": "[1,2] hydrogen shift"}, {"product": "C.NC1=C(S)CN=C1", "barrier": 313, "reaction_energy": 29, "error": 2, "type": "loss of methane"}]}

{"reactant": "CC1C/C(=C/Cl)N(O)C1", "reactions_kj_mol": [{"product": "CC1CC(CCl)=[N+]([O-])C1", "barrier": 135, "reaction_energy": -37, "error": 3, "type": "[1,4] hydrogen shift"}, {"product": "C[C@H]1CN2O[C@@]2(CCl)C1", "barrier": 297, "reaction_energy": -4, "error": 3}]}

{"reactant": "C=CC(PC)SN=S", "reactions_kj_mol": [{"product": "CPC1C2CSN=S21", "barrier": 71, "reaction_energy": 34, "error": 9}, {"product": "C/C=C/SN=S.C=P", "barrier": 186, "reaction_energy": 112, "error": 9}]}

{"reactant": "O=c1cc(C(F)F)cc[nH]1", "reactions_kj_mol": [{"product": "Oc1cc(C(F)F)ccn1", "barrier": 160, "reaction_energy": 0, "error": 3, "type": "hydrogen shift"}, {"product": "O=C1C=C(C(F)F)C[C]N1", "barrier": 305, "reaction_energy": 220, "error": 3, "type": "[1,2] hydrogen shift"}, {"product": "O=C1CC(C(F)F)=CC=N1", "barrier": 310, "reaction_energy": 100, "error": 3, "type": "[1,5] hydrogen shift"}]}